Easiest reactions found, calculated (gas phase, electronic energies; reactants and products apart; closed-shell steps only; machine-learned potential)

Reactant: COc1ccc(/C=C/CS)cc1
Product: C[O+]=C1C=CC(=CCC[S-])C=C1
Barrier: 209 ± 9 kJ/mol
Reaction energy: +189 ± 9 kJ/mol

Reactant: COc1ccc(/C=C/CS)cc1
Product: COC1=CC/C(=C/C=C/S)C=C1
Barrier: 413 ± 4 kJ/mol
Reaction energy: +113 ± 4 kJ/mol

---

Reactant: C/C=C(/C(=N)N)C(=O)F
Product: C=C/C(C(=N)N)=C(\O)F
Barrier: 185 ± 3 kJ/mol
Reaction energy: +92 ± 3 kJ/mol

Reactant: C/C=C(/C(=N)N)C(=O)F
Product: CC(N)C(=C=N)C(=O)F
Barrier: 231 ± 3 kJ/mol
Reaction energy: +61 ± 3 kJ/mol

Reactant: C/C=C(/C(=N)N)C(=O)F
Product: C=CC(=C=O)C(=N)N.F
Barrier: 235 ± 3 kJ/mol
Reaction energy: +119 ± 3 kJ/mol

Reactant: C/C=C(/C(=N)N)C(=O)F
Product: C/C=C(/C#N)C(=O)F.N
Barrier: 265 ± 3 kJ/mol
Reaction energy: +49 ± 3 kJ/mol

Reactant: C/C=C(/C(=N)N)C(=O)F
Product: CC=C=C(O)F.N=C=N
Barrier: 320 ± 3 kJ/mol
Reaction energy: +266 ± 3 kJ/mol

---

Reactant: C=NNPNC.Cc1cncs1
Product: C=C1SC=NC1CNNPNC
Barrier: 187 ± 4 kJ/mol
Reaction energy: +12 ± 4 kJ/mol

Reactant: C=NNPNC.Cc1cncs1
Product: C=NN(PNC)[C@H]1N=C[C@H](C)S1
Barrier: 273 ± 4 kJ/mol
Reaction energy: +5 ± 4 kJ/mol

---

Reactant: SC/C=C\Br
Product: BrCC1CS1
Barrier: 248 ± 2 kJ/mol
Reaction energy: -23 ± 2 kJ/mol

Reactant: SC/C=C\Br
Product: C=CC(S)Br
Barrier: 254 ± 8 kJ/mol
Reaction energy: +7 ± 1 kJ/mol

Reactant: SC/C=C\Br
Product: C=C(Br)CS
Barrier: 378 ± 2 kJ/mol
Reaction energy: -2 ± 2 kJ/mol

---

Reactant: C/N=N/C(C)F.C=C(O)/N=C\Cl
Product: C[C@H](F)N1CC(O)=N[C@@H](Cl)N1C
Barrier: 98 ± 4 kJ/mol
Reaction energy: -144 ± 4 kJ/mol

Reactant: C/N=N/C(C)F.C=C(O)/N=C\Cl
Product: C[C@H](F)N1[C@H](Cl)N=C(O)CN1C
Barrier: 99 ± 4 kJ/mol
Reaction energy: -150 ± 4 kJ/mol

Reactant: C/N=N/C(C)F.C=C(O)/N=C\Cl
Product: C/N=N/C(C)(F)C/C(O)=N\CCl
Barrier: 196 ± 4 kJ/mol
Reaction energy: -139 ± 4 kJ/mol

---

Reactant: CC[C@](C)(N)[C@@H](C)Cl
Product: C=CC(C)(N)CC.Cl
Barrier: 241 ± 2 kJ/mol
Reaction energy: +90 ± 2 kJ/mol

Reactant: CC[C@](C)(N)[C@@H](C)Cl
Product: C/C=C(\C)C(C)Cl.N
Barrier: 312 ± 2 kJ/mol
Reaction energy: +62 ± 2 kJ/mol

Reactant: CC[C@](C)(N)[C@@H](C)Cl
Product: C.CCC(=N)C(C)Cl
Barrier: 360 ± 9 kJ/mol
Reaction energy: +62 ± 2 kJ/mol

Reactant: CC[C@](C)(N)[C@@H](C)Cl
Product: C/C=C(\C)N.CCCl
Barrier: 367 ± 2 kJ/mol
Reaction energy: +89 ± 2 kJ/mol

Reactant: CC[C@](C)(N)[C@@H](C)Cl
Product: CCC(C)=N.CCCl
Barrier: 405 ± 2 kJ/mol
Reaction energy: +71 ± 2 kJ/mol

Reactant: CC[C@](C)(N)[C@@H](C)Cl
Product: CC.CC(=N)C(C)Cl
Barrier: 426 ± 2 kJ/mol
Reaction energy: +70 ± 2 kJ/mol